Loss of methane, calculated (gas phase, no zero-point energy; relative to separate molecules; products apart, ions in contact; closed-shell steps only)

(barrier, reaction energy; kcal/mol)
CC(C)C(O)=S.CC[Si](C)(S)Br>>C.CC(C)C(=O)S.CC[Si](=S)Br  44 ± 1  22 ± 1
C=CCBC>>B=CC=C.C  55 ± 1  44 ± 1
CBCOC>>B=COC.C  56 ± 1  52 ± 1
CBCF>>B=CF.C  58 ± 1  58 ± 1
CBCC1CCC1>>B=CC1CCC1.C  60 ± 1  47 ± 1
COCN[SiH](C)O>>C.COCN[SiH]=O  66 ± 1  37 ± 1
CO/C(=N\O)C(=O)OCO>>C.O=NC(=O)C(=O)OCO  68 ± 2  24 ± 2
CBC1CC1>>B1[C@@H]2C[C@H]12.C  69 ± 1  34 ± 1
CBSC>>C.CB=S  73 ± 2  -4 ± 1
CCC1=C(N)NC1>>C.C=C1CNC1=N  73 ± 1  8 ± 1
CCC(CC)=C(C)NS>>C.C=C(CC)C(=C)NS  77 ± 2  19 ± 1
COCN[SiH](C)O>>C.COC/N=[SiH]\O  79 ± 1  49 ± 1
COCC1C=CC=C/C1=[O+]\CCl>>C.O=CC1C=CC=C/C1=[O+]/CCl  80 ± 2  6 ± 1
COBCCN>>C.NCCB=O  81 ± 1  -15 ± 1
CC(=O)CC(CNC(C)=O)N=O>>C.CC(=O)N1CC(N=O)CC1=O  82 ± 1  -2 ± 1
CS(=O)(=O)CBc1ccc(Cl)cc1>>C.O=S(=O)=CBc1ccc(Cl)cc1  85 ± 1  26 ± 1
CC(=O)NCCN=O>>C.O=C=NCCN=O  87 ± 1  18 ± 1
C=CCC(CNC(C)=O)N=O>>C.C=CCC(CN=C=O)N=O  88 ± 1  19 ± 1
CC(F)(P)NCCN>>C.NCC/N=C(/F)P  90 ± 2  14 ± 1
C#CC(C)(O)CCC>>C.C#CC(=O)CCC  91 ± 1  10 ± 1
CCN1CN[C@@H]([C@@H](C)O)[C@H]1N>>C.CCN1CN[C@@H](C=O)[C@H]1N  97 ± 1  14 ± 1
CCC/C(S)=C(/C)P>>C.CCCC(S)=C=P  99 ± 2  28 ± 1
CC1(C)CN1>>C.CC1=NC1  105 ± 1  25 ± 1
CC(=O)NC(C)N=O>>C.CC(=O)/N=C\N=O  106 ± 1  33 ± 2
CC[C@@](C)(F)[C@@H](CS)[C@H](C)F>>C.CCC(C)(F)/C(=C\F)CS  115 ± 1  23 ± 1